Lowest calculated barriers found (electronic energies, gas phase; reactants and products apart; closed-shell steps only; machine-learned potential)

reaction, barrier, reaction energy (kJ/mol)
NCC(=O)NCOc1ccccc1>>C=NC(=O)CN.Oc1ccccc1  259 ± 4  120 ± 4
NCC(=O)NCOc1ccccc1>>CN.O=C=NCOc1ccccc1  382 ± 4  101 ± 4
NCC(=O)NCc1ccc(Cl)cc1>>NC/C(O)=N\Cc1ccc(Cl)cc1  228 ± 4  76 ± 4
NCC(=O)NCc1ccc(Cl)cc1>>CN.O=C=NCc1ccc(Cl)cc1  446 ± 4  97 ± 4
CC(S)N=[N+]=[N-]>>CC1N=[SH]1.N#N  147 ± 2  3 ± 2
CC(S)N=[N+]=[N-]>>CC=S.[N-]=[N+]=N  154 ± 2  75 ± 2
CC(S)N=[N+]=[N-]>>CC(=N)S.N#N  159 ± 9  -238 ± 2
CC(S)N=[N+]=[N-]>>C/N=C/S.N#N  168 ± 9  -197 ± 2
CC(S)N=[N+]=[N-]>>C/C=N\N=N/S  180 ± 2  63 ± 2
CC(S)N=[N+]=[N-]>>C=CS.[N-]=[N+]=N  189 ± 2  86 ± 2
CSN1CC1S>>CSNCC=S  124 ± 2  -52 ± 2
CSN1CC1S>>[CH2-]/[N+](=C/S)SC  155 ± 2  95 ± 2
CSN1CC1S>>CS/N=C\CS  180 ± 9  -91 ± 2
CSN1CC1S>>CS/N=C(/C)S  209 ± 9  -127 ± 2
NCC(=O)NCC1CCC1>>N/C=C(/[O-])[NH2+]CC1CCC1  338 ± 3  166 ± 3
NCC(=O)NCC1CCC1>>CN.O=C=NCC1CCC1  374 ± 3  92 ± 3
NCC(=O)NCC1CCC1>>NCC(=O)NC1CCCC1  375 ± 3  -83 ± 3
NCC(=O)NCC1CCC1>>C1CCC1.C=NC(=O)CN  427 ± 3  153 ± 3
COC(=O)C(C)N=[N+]=[N-]>>COC(=O)C1CN1.N#N  174 ± 9  -156 ± 3
COC(=O)C(C)N=[N+]=[N-]>>COC(=O)C(C)=N.N#N  174 ± 9  -227 ± 3
COC(=O)C(C)N=[N+]=[N-]>>C/N=C\C(=O)OC.N#N  177 ± 9  -169 ± 3
COC(=O)C(C)N=[N+]=[N-]>>C=CC(=O)OC.[N-]=[N+]=N  184 ± 3  76 ± 3
COC(=O)C(C)N=[N+]=[N-]>>C/C=N/C(=O)OC.N#N  191 ± 9  -218 ± 3
COC(=O)C(C)N=[N+]=[N-]>>COC(=O)/C(C)=N\N=N  259 ± 3  55 ± 3
COC(=O)C(C)N=[N+]=[N-]>>C/C=N/N=N\C(=O)OC  269 ± 3  64 ± 3
C/C=C/C(C)(CS)ON>>CC/C=C(/C)CS.N=O  180 ± 3  105 ± 3
C/C=C/C(C)(CS)ON>>CC/C=C(\C)CS.N=O  187 ± 3  109 ± 3
C/C=C/C(C)(CS)ON>>C/C=C/C(C)ON.C=S  324 ± 3  116 ± 3
C/C=C/C(C)(CS)ON>>C[C@H]1C[C@@](C)(CS)ON1  375 ± 3  -82 ± 3
BC#CC(Cl)C(C)C>>BC#CC=C(C)C.Cl  225 ± 2  37 ± 2
BC#CC(Cl)C(C)C>>BC=C=CCl.C=CC  271 ± 2  139 ± 2
BC#CC(Cl)C(C)C>>BC#C[C@H](C)[C@H](C)Cl  304 ± 2  -14 ± 2
BC#CC(Cl)C(C)C>>BC1=CC[C@H](C)[C@H]1Cl  336 ± 2  -107 ± 2
COC(S)=C=O.O[C@H]1C[C@@H]1Br>>CO/C(S)=C(/O)CC(Br)C=O  100 ± 3  -200 ± 3
C=C(Cl)C1=C[SiH2]C(C)(CO)C1>>C=C(Cl)[C@]12C[SiH2][C@](C)(CO1)C2  245 ± 3  -18 ± 3
C=C(Cl)C1=C[SiH2]C(C)(CO)C1>>C=C(Cl)[C@H]1C[C@]2(C)CO[C@H]1[SiH2]2  298 ± 3  41 ± 3
C=C(Cl)C1=C[SiH2]C(C)(CO)C1>>C=C=C1C=[SiH]C(C)(CO)C1.Cl  322 ± 3  217 ± 3
C=C(Cl)C1=C[SiH2]C(C)(CO)C1>>C=C(Cl)C1=C[SiH2]C(C)C1.C=O  386 ± 3  84 ± 3
NC(=O)C1=CC=COC1>>C=C(/C=C\C=O)C(N)=O  103 ± 3  33 ± 3
NC(=O)C1=CC=COC1>>NC(=O)C1=COCC=C1  209 ± 3  2 ± 3
NC(=O)C1=CC=COC1>>NC(=O)[C@H]1C=C[C@@H]2O[C@@H]21  327 ± 3  59 ± 3
NC(=O)C1=CC=COC1>>NC(=O)[C@H]1C=C[C@H]2O[C@H]21  334 ± 3  49 ± 3
NC(=O)C1=CC=COC1>>O=C1NC12C=CCOC2  371 ± 3  171 ± 3
Nc1ccc(C(N)C(=O)NCCl)cc1>>C=NC(=O)C(N)c1ccc(N)cc1.Cl  165 ± 4  120 ± 4